Loss of propene, calculated (gas phase, electronic energies; closed-shell steps only)

(barrier; kcal/mol)
CCCSCc1cccs1 | C=CC.SCc1cccs1 | 75 ± 1
C=CCSC[Si](C)(C)C | C=CC.C[Si](C)(C)C=S | 41 ± 1
CCCN(F)/C([SiH3])=C/O | C=CC.OC/C([SiH3])=N\F | 54 ± 1
CCCC(C)C=O | C/C=C/O.C=CC | 60 ± 1
CCCSCc1ccc(Cl)cc1 | C=CC.SCc1ccc(Cl)cc1 | 77 ± 1
CC(C)CSCC1CC1 | C=CC.CSCC1CC1 | 87 ± 2